Calculated reactions, lowest barriers found (gas phase, electronic energies; reactants and products apart; machine-learned potential)

From C=CC(=C)C=N.C[C@@H]1C[Si@@H]1F

| product | barrier (kJ/mol) | reaction energy (kJ/mol) |
|---|---|---|
| C=C/C(C)=C/N[Si@]1(F)C[C@H]1C | 43 ± 3 | -180 ± 3 |
| C=C/C(=C/N)C[C@@]1(C)C[Si@@H]1F | 175 ± 4 | -109 ± 3 |
| C/C=C(/C=N)C[C@@H]1[C@@H](C)[Si@H]1F | 222 ± 3 | -111 ± 3 |

From FC1(Cl)NP1.FC1=C(Br)NC1

| product | barrier (kJ/mol) | reaction energy (kJ/mol) |
|---|---|---|
| F[C@@H]1CN[C@@]1(Br)P1N[C@@]1(F)Cl | 118 ± 3 | -166 ± 3 |

From C[C@@H]1C(=O)C(=O)[C@H]1O

| product | barrier (kJ/mol) | reaction energy (kJ/mol) |
|---|---|---|
| CC(C=O)C(O)=C=O | 134 ± 1 | 26 ± 1 |
| C[C@@H]1C(=O)[C@]1(O)C=O | 204 ± 1 | 80 ± 1 |
| C=CC(O)C(O)=C=O | 217 ± 1 | 85 ± 1 |
| CC1=CC(=O)C1=O.O | 247 ± 1 | 8 ± 1 |
| CCC(=O)C(=O)C=O | 354 ± 1 | -35 ± 1 |

From CC(=N)NC=O.CSOC=C=O

| product | barrier (kJ/mol) | reaction energy (kJ/mol) |
|---|---|---|
| C=C(NC=O)N/C(O)=C/OSC | 113 ± 4 | -70 ± 4 |

From C#C/C=C1\BCNOC1C

| product | barrier (kJ/mol) | reaction energy (kJ/mol) |
|---|---|---|
| C#C/C=C1\[BH-]2C[NH+]2OC1C | 26 ± 3 | -13 ± 3 |
| C#C/C=C(\BC=N)C(C)O | 213 ± 3 | -85 ± 3 |
| C=C=CC1=C(C)ONCB1 | 327 ± 3 | -44 ± 3 |

From CO[C@@](C)(N)C(=N)[C@@H](C)O

| product | barrier (kJ/mol) | reaction energy (kJ/mol) |
|---|---|---|
| C/C(N)=C(/N)C(C)O.C=O | 217 ± 3 | 67 ± 3 |
| CC(=N)C(=N)C(C)O.CO | 238 ± 3 | 56 ± 3 |
| C=C(OC)C(=N)C(C)O.N | 347 ± 3 | 62 ± 3 |
| CC=O.COC(C)(N)C=N | 390 ± 3 | 82 ± 3 |
| COC(C)(N)/C(N)=C(/C)O | 395 ± 3 | 14 ± 3 |

From COCCC1(O)CCCN1

| product | barrier (kJ/mol) | reaction energy (kJ/mol) |
|---|---|---|
| COCCC(=O)CCCN | 138 ± 3 | 21 ± 3 |
| COCCC1=NCCC1.O | 196 ± 3 | 38 ± 3 |
| C=CC1(O)CCCN1.CO | 313 ± 3 | 85 ± 3 |
| COCCC1(O)[CH-]CC[NH2+]1 | 317 ± 3 | 265 ± 3 |
| CCOC.OC1=NCCC1 | 404 ± 3 | 39 ± 3 |
| CCC/N=C(\O)CCOC | 406 ± 9 | 26 ± 3 |
| C=NC(O)(CC)CCOC | 445 ± 3 | 47 ± 3 |

From CC[C@@](C)(O)[C@](C)(O)F

| product | barrier (kJ/mol) | reaction energy (kJ/mol) |
|---|---|---|
| C=C(O)C(C)(O)CC.F | 181 ± 3 | 98 ± 3 |
| CCC(C)(O)C(C)=O.F | 185 ± 3 | 37 ± 3 |
| C=C(CC)C(C)(O)F.O | 299 ± 3 | 76 ± 3 |
| C=C(F)C(C)(O)CC.O | 341 ± 3 | 112 ± 3 |
| C.CCC(=O)C(C)(O)F | 368 ± 3 | 44 ± 3 |